Loss of methane, calculated (electronic energies, gas phase; closed-shell steps only)

(barrier; kcal/mol)
C/C(N)=C(\C)C(C)O → C.CC(=N)/C(C)=C\O: 84.7 ± 0.6
CC(N)(F)/C(C=O)=C/O → C.N=C(F)/C(C=O)=C/O: 106.8 ± 2.1
CC(=O)NPO → C.O=C=NPO: 89.4 ± 0.4
CC(=O)CC(=O)NCP(C)C → C.CP(C)CN1C(=O)CC1=O: 87.1 ± 0.8
CCC(O)C(C)(C)N → C.CCC(O)C(C)=N: 104.2 ± 0.6